Easiest reactions found, calculated (gas phase, electronic energies; reactants and products apart; closed-shell steps only; from a machine-learned potential)

Reactant: CC12CN1NS2.COC1=CSN1C=O
Product: CO[C@@]1(N2S[C@@]3(C)CN23)CSN1C=O
Reaction energy: -1.25 ± 0.04 eV
Barrier: 1.68 ± 0.04 eV

Reactant: CC12CN1NS2.COC1=CSN1C=O
Product: CO/C(=C/[N+]12CC1(C)SN2)N([S-])C=O
Reaction energy: -0.20 ± 0.04 eV
Barrier: 2.19 ± 0.04 eV

Reactant: C=C(C)C(=O)C#CC(N)SC
Product: C=C(C)C(=O)C=C=CN.C=S
Reaction energy: +1.06 ± 0.03 eV
Barrier: 1.66 ± 0.03 eV

Reactant: C=C(C)C(=O)C#CC(N)SC
Product: C=C(C)C(=O)C#CC=N.CS
Reaction energy: +0.84 ± 0.03 eV
Barrier: 2.23 ± 0.09 eV

Reactant: C=C(C)C(=O)C#CC(N)SC
Product: CSC(=[NH2+])C#CC([O-])=C(C)C
Reaction energy: +1.32 ± 0.09 eV
Barrier: 2.40 ± 0.03 eV

Reactant: OC(=C=CP)CCl
Product: O/C(=C/C=P)CCl
Reaction energy: -0.88 ± 0.02 eV
Barrier: 1.93 ± 0.02 eV

Reactant: OC(=C=CP)CCl
Product: Cl.O=C1C/C1=C\P
Reaction energy: +1.03 ± 0.02 eV
Barrier: 1.97 ± 0.02 eV

Reactant: OC(=C=CP)CCl
Product: C=C(O)C#CP.Cl
Reaction energy: +0.45 ± 0.02 eV
Barrier: 2.07 ± 0.02 eV

Reactant: OC(=C=CP)CCl
Product: O=C(/C=C\P)CCl
Reaction energy: -1.09 ± 0.02 eV
Barrier: 2.15 ± 0.02 eV

Reactant: OC(=C=CP)CCl
Product: O=C(C#CP)CCl.[H][H]
Reaction energy: +1.03 ± 0.02 eV
Barrier: 3.13 ± 0.02 eV

Reactant: C[C@@H]1C=NCC(=C=N)S[C@@H]1O
Product: CC(C=O)/C=N\CC(=S)C=N
Reaction energy: +0.08 ± 0.03 eV
Barrier: 2.13 ± 0.03 eV

Reactant: C[C@@H]1C=NCC(=C=N)S[C@@H]1O
Product: CC(C=O)/C=N\CC(S)=C=N
Reaction energy: +0.47 ± 0.03 eV
Barrier: 2.22 ± 0.04 eV

Reactant: C[C@@H]1C=NCC(=C=N)S[C@@H]1O
Product: C=N/C=C(/C)C(O)SC=C=N
Reaction energy: +0.61 ± 0.03 eV
Barrier: 2.74 ± 0.03 eV

Reactant: C[C@@H]1C=NCC(=C=N)S[C@@H]1O
Product: C[C@@H]1[C@H]2NCC(=C=N)S[C@@H]1O2
Reaction energy: +0.24 ± 0.03 eV
Barrier: 2.82 ± 0.03 eV

Reactant: C[C@@H]1C=NCC(=C=N)S[C@@H]1O
Product: C[C@@H]1C=NC[C@@]2(C=N2)S[C@@H]1O
Reaction energy: +0.74 ± 0.03 eV
Barrier: 2.96 ± 0.03 eV

Reactant: C[C@@H]1C=NCC(=C=N)S[C@@H]1O
Product: C.N=C=C1C=NC=CC(O)S1
Reaction energy: +0.78 ± 0.03 eV
Barrier: 3.65 ± 0.03 eV

Reactant: NCC1C=C1O.O=C(Br)SNO
Product: NC[C@@H]1C(=O)[C@@H]1[C@@](O)(Br)SNO
Reaction energy: -1.13 ± 0.04 eV
Barrier: 0.85 ± 0.04 eV

Reactant: NCC1C=C1O.O=C(Br)SNO
Product: NC[C@@H]1C=C1O[C@@](O)(Br)SNO
Reaction energy: +0.15 ± 0.04 eV
Barrier: 2.00 ± 0.04 eV

Reactant: CC[C@@]1(C)C(=O)C[C@@H]1O
Product: C=C(O)C(C)(C=O)CC
Reaction energy: -0.05 ± 0.02 eV
Barrier: 1.59 ± 0.02 eV

Reactant: CC[C@@]1(C)C(=O)C[C@@H]1O
Product: CC/C(C)=C(/O)CC=O
Reaction energy: -0.04 ± 0.02 eV
Barrier: 1.67 ± 0.02 eV

Reactant: CC[C@@]1(C)C(=O)C[C@@H]1O
Product: C=C=O.CC/C(C)=C/O
Reaction energy: +1.00 ± 0.02 eV
Barrier: 1.98 ± 0.02 eV

Reactant: CC[C@@]1(C)C(=O)C[C@@H]1O
Product: CCC(C)(C=O)C(C)=O
Reaction energy: -0.51 ± 0.02 eV
Barrier: 3.38 ± 0.02 eV

Reactant: CC[C@@]1(C)C(=O)C[C@@H]1O
Product: CC[C@@]1(C)C(O)=C[C@@H]1O
Reaction energy: +0.54 ± 0.02 eV
Barrier: 3.47 ± 0.02 eV

Reactant: CC[C@@]1(C)C(=O)C[C@@H]1O
Product: CC[C@H](C)[C@@H](O)C=C=O
Reaction energy: +0.17 ± 0.02 eV
Barrier: 3.61 ± 0.02 eV

Reactant: CO[C@@H]1C2=C([C@H]1C)[C@@H](N)N2Br
Product: CO[C@@H]1C(=N\Br)/C(=C/N)[C@H]1C
Reaction energy: -2.37 ± 0.03 eV
Barrier: 0.10 ± 0.03 eV

Reactant: C=C1CN[C@@H]1[C@@H](F)CC
Product: C=C1CN/C1=C/CC.F
Reaction energy: +0.43 ± 0.03 eV
Barrier: 2.64 ± 0.03 eV

Reactant: C=C(P)CCO.OC1CC=N1
Product: C=C(P)CCO/C=N\C(C)O
Reaction energy: -1.36 ± 0.03 eV
Barrier: 3.34 ± 0.03 eV

Reactant: FCCC(C=S)COP
Product: C=CF.POC/C=C/S
Reaction energy: +1.11 ± 0.03 eV
Barrier: 2.33 ± 0.03 eV

Reactant: FCCC(C=S)COP
Product: F/C=C/C(CS)COP
Reaction energy: +0.17 ± 0.03 eV
Barrier: 2.68 ± 0.03 eV

Reactant: FCCC(C=S)COP
Product: C=S.FCC/C=C/OP
Reaction energy: +1.19 ± 0.03 eV
Barrier: 2.71 ± 0.03 eV

Reactant: FCCC(C=S)COP
Product: C=CC(C=S)COP.F
Reaction energy: +0.60 ± 0.03 eV
Barrier: 2.84 ± 0.03 eV

Reactant: C=C=C/[NH+]=C(/C)OC(C)=O
Product: C=C(/C=[NH+]/C(C)=O)C(C)=O
Reaction energy: -0.85 ± 0.03 eV
Barrier: 1.16 ± 0.03 eV

Reactant: C=C=C/[NH+]=C(/C)OC(C)=O
Product: C=C=C[NH+](C(C)=O)C(C)=O
Reaction energy: +1.00 ± 0.03 eV
Barrier: 1.48 ± 0.03 eV

Reactant: C=C=C/[NH+]=C(/C)OC(C)=O
Product: C#CCO/C(C)=[NH+]\C(C)=O
Reaction energy: +0.62 ± 0.03 eV
Barrier: 2.87 ± 0.03 eV

Reactant: C=C(C)C(CC)C(C)=O
Product: C=C1C[C@@](C)(O)[C@H]1CC
Reaction energy: +0.79 ± 0.02 eV
Barrier: 2.68 ± 0.02 eV

Reactant: C=C(C)C(CC)C(C)=O
Product: C=C=O.CCC=C(C)C
Reaction energy: +1.22 ± 0.02 eV
Barrier: 2.82 ± 0.02 eV

Reactant: C=C(C)C(CC)C(C)=O
Product: C=C(C)/C(CC)=C(/C)O
Reaction energy: +0.37 ± 0.02 eV
Barrier: 3.03 ± 0.02 eV

Reactant: C=C(C)C(CC)C(C)=O
Product: CCC1=C(C)COC1C
Reaction energy: +0.14 ± 0.02 eV
Barrier: 3.27 ± 0.02 eV

Reactant: C=C(C)C(CC)C(C)=O
Product: CC[C@@H]1C(=O)CC[C@H]1C
Reaction energy: -0.68 ± 0.02 eV
Barrier: 3.31 ± 0.09 eV

Reactant: C=C(C)C(CC)C(C)=O
Product: C=C1CO[C@@H](C)[C@@H]1CC
Reaction energy: +0.36 ± 0.02 eV
Barrier: 3.70 ± 0.09 eV